Lowest calculated barriers found (gas phase, electronic energies; products apart, ions in contact; closed-shell steps only; from a machine-learned potential)

C=CC([O-])(C=C)C(C)(C)C
→ [CH-]=CC(O)(C=C)C(C)(C)C: barrier 88 ± 2 kJ/mol, energy change +82 ± 2 kJ/mol
→ C=[C-]C(O)(C=C)C(C)(C)C: barrier 156 ± 2 kJ/mol, energy change +98 ± 2 kJ/mol
→ C=CC1(C(C)(C)C)[CH-]CO1: barrier 224 ± 2 kJ/mol, energy change +165 ± 2 kJ/mol
→ C=CC(C=C)(OC)[C-](C)C: barrier 350 ± 3 kJ/mol, energy change +204 ± 2 kJ/mol


C[C@]1(O)CC=C=C[C@@H]1N
→ C#C/C=C/N.C=C(C)O: barrier 165 ± 3 kJ/mol, energy change +35 ± 3 kJ/mol
→ CC1=C(N)C=C=CC1.O: barrier 295 ± 3 kJ/mol, energy change +46 ± 3 kJ/mol
→ CC(=O)CC=C=CCN: barrier 343 ± 3 kJ/mol, energy change -79 ± 3 kJ/mol


C=CC([O-])(C=C)C(N)=O
→ C=CC(O)(C=C)C(=N)[O-]: barrier 10 ± 3 kJ/mol, energy change -39 ± 3 kJ/mol
→ C=[C-]C(O)(C=C)C(N)=O: barrier 163 ± 3 kJ/mol, energy change +114 ± 3 kJ/mol
→ C=CC([O-])(C=C)C(=N)O: barrier 211 ± 3 kJ/mol, energy change +63 ± 3 kJ/mol


C[C@H]1C[SiH2]P[C@@]1(O)Cl
→ CC1C[SiH2]PC1=O.Cl: barrier 123 ± 3 kJ/mol, energy change +33 ± 2 kJ/mol
→ CC1C[SiH2]P=C1O.Cl: barrier 137 ± 2 kJ/mol, energy change +43 ± 2 kJ/mol
→ CC1C[SiH2]P=C1Cl.O: barrier 241 ± 2 kJ/mol, energy change +51 ± 2 kJ/mol
→ CC(C[SiH2]P)C(=O)Cl: barrier 245 ± 2 kJ/mol, energy change +7 ± 2 kJ/mol
→ CCC[SiH2]PC(=O)Cl: barrier 383 ± 2 kJ/mol, energy change +10 ± 2 kJ/mol


COP(=O)(OC)OCC(O)CC(F)(F)F
→ COP1(O)(OC)OCC(CC(F)(F)F)O1: barrier 123 ± 4 kJ/mol, energy change +63 ± 4 kJ/mol
→ COP(=O)(OC)OC(CO)CC(F)(F)F: barrier 343 ± 4 kJ/mol, energy change +4 ± 4 kJ/mol


Fc1ccc(N2C=CCC2)cc1
→ FC1=CC[C@]2(C=C1)[C@@H]1C=CCN12: barrier 296 ± 4 kJ/mol, energy change +172 ± 4 kJ/mol
→ C1=CCN=C1.Fc1ccccc1: barrier 317 ± 4 kJ/mol, energy change +49 ± 4 kJ/mol


CC1SC(=O)OC=C1C=O
→ CC=C(C=O)C=O.O=C=S: barrier 141 ± 3 kJ/mol, energy change +24 ± 3 kJ/mol
→ C[C@H]1SC(=O)O[C@H]2OC=C21: barrier 195 ± 3 kJ/mol, energy change +134 ± 3 kJ/mol
→ C=C/C(C=O)=C\OC(O)=S: barrier 284 ± 3 kJ/mol, energy change +94 ± 3 kJ/mol
→ CC(SC=O)=C(C=O)C=O: barrier 320 ± 3 kJ/mol, energy change +95 ± 3 kJ/mol


CCO[C@](O)(C=S)[C@H](O)Br
→ Br.CCOC(O)(C=O)C=S: barrier 152 ± 3 kJ/mol, energy change +68 ± 3 kJ/mol
→ CCO.O=C(C=S)C(O)Br: barrier 195 ± 3 kJ/mol, energy change +58 ± 3 kJ/mol


C[S+]1[BH-]2C(O)OC21C
→ C[O+]1C(O)[BH-]2SC21C: barrier 270 ± 2 kJ/mol, energy change +82 ± 2 kJ/mol


C#CO/C=C/NOC
→ C#COCC=N.C=O: barrier 121 ± 3 kJ/mol, energy change -101 ± 2 kJ/mol
→ C#CNOC.C=C=O: barrier 199 ± 2 kJ/mol, energy change -1 ± 2 kJ/mol


CO/C=C(/C)C(C)N
→ C=C/C(C)=C\OC.N: barrier 327 ± 2 kJ/mol, energy change +50 ± 2 kJ/mol
→ COC[C@]1(C)N[C@@H]1C: barrier 350 ± 2 kJ/mol, energy change +41 ± 2 kJ/mol


C=CC(N)([O-])C=C
→ [CH-]=CC(N)(O)C=C: barrier 91 ± 2 kJ/mol, energy change +83 ± 2 kJ/mol
→ C=C.C=CC(=N)[O-]: barrier 125 ± 2 kJ/mol, energy change -51 ± 2 kJ/mol
→ C=[C-]C(N)(O)C=C: barrier 162 ± 2 kJ/mol, energy change +99 ± 2 kJ/mol
→ C=CC1(N)[CH-]CO1: barrier 231 ± 2 kJ/mol, energy change +166 ± 2 kJ/mol